Calculated reactions, lowest barriers found (gas phase, no zero-point energy; reactants and products apart; closed-shell steps only)

reactant: COCN=C=C=C=C(C)CN
product: CO/C=N/C#C/C=C(\C)CN
barrier: 60.4 ± 0.8 kcal/mol
reaction energy: -24.6 ± 0.8 kcal/mol

reactant: COCN=C=C=C=C(C)CN
product: C=N.CC=C=C=C=NCOC
barrier: 70.0 ± 2.1 kcal/mol
reaction energy: 23.9 ± 0.8 kcal/mol

* * *

reactant: NN1CB(S)CC1O
product: N[N+]1=CC[B-](O)(S)C1
barrier: 20.4 ± 0.6 kcal/mol
reaction energy: -9.3 ± 0.6 kcal/mol

reactant: NN1CB(S)CC1O
product: NN1C=CB(S)C1.O
barrier: 46.0 ± 0.6 kcal/mol
reaction energy: 5.4 ± 0.6 kcal/mol

reactant: NN1CB(S)CC1O
product: N.OC1CB(S)C=N1
barrier: 56.2 ± 0.6 kcal/mol
reaction energy: -8.8 ± 0.6 kcal/mol

* * *

reactant: C=CC(CO)CCS
product: C/C=C/CCS.C=O
barrier: 44.7 ± 0.6 kcal/mol
reaction energy: 17.5 ± 0.6 kcal/mol

reactant: C=CC(CO)CCS
product: C[C@@H]1SCC[C@H]1CO
barrier: 53.4 ± 0.6 kcal/mol
reaction energy: -19.7 ± 0.6 kcal/mol

reactant: C=CC(CO)CCS
product: CC1[SH+][CH-]CC1CO
barrier: 60.7 ± 2.1 kcal/mol
reaction energy: 37.9 ± 0.6 kcal/mol

reactant: C=CC(CO)CCS
product: OCC1CCSCC1
barrier: 61.2 ± 2.1 kcal/mol
reaction energy: -20.5 ± 0.6 kcal/mol

reactant: C=CC(CO)CCS
product: C[C@@H]1OC[C@@H]1CCS
barrier: 71.2 ± 0.6 kcal/mol
reaction energy: 7.0 ± 0.6 kcal/mol

reactant: C=CC(CO)CCS
product: C=CC(C)CO.C=S
barrier: 89.1 ± 2.1 kcal/mol
reaction energy: 26.1 ± 0.6 kcal/mol

* * *

reactant: CCC1=C(CS)[C@@H](C)[C@@H](N)O1
product: CCC(=O)[C@H](CS)[C@@H](C)C=N
barrier: 42.9 ± 0.8 kcal/mol
reaction energy: 2.7 ± 0.8 kcal/mol

reactant: CCC1=C(CS)[C@@H](C)[C@@H](N)O1
product: CC/C(O)=C(\CS)C(C)C=N
barrier: 56.1 ± 0.8 kcal/mol
reaction energy: 10.9 ± 0.8 kcal/mol

* * *

reactant: CC(=O)OC(=S)CS
product: CC(=O)SCC(O)=S
barrier: 36.5 ± 0.6 kcal/mol
reaction energy: -8.3 ± 0.6 kcal/mol

reactant: CC(=O)OC(=S)CS
product: C=C=O.O=C(S)CS
barrier: 36.5 ± 0.6 kcal/mol
reaction energy: 24.1 ± 0.6 kcal/mol

reactant: CC(=O)OC(=S)CS
product: CC(=O)OC1(S)CS1
barrier: 38.0 ± 0.6 kcal/mol
reaction energy: 4.7 ± 0.6 kcal/mol

reactant: CC(=O)OC(=S)CS
product: CC(=O)O.S=C=CS
barrier: 38.4 ± 0.6 kcal/mol
reaction energy: 19.3 ± 0.6 kcal/mol

reactant: CC(=O)OC(=S)CS
product: CC1(O)OC(=S)CS1
barrier: 42.2 ± 0.6 kcal/mol
reaction energy: -2.6 ± 0.6 kcal/mol

reactant: CC(=O)OC(=S)CS
product: CC(=O)O/C(S)=C\S
barrier: 56.3 ± 0.6 kcal/mol
reaction energy: 3.6 ± 0.6 kcal/mol

* * *

reactant: CN1[S+]2OC12[O-].CNCC(=S)Cl
product: CN=C=O.CNCC1(Cl)SS1=O
barrier: 33.1 ± 0.8 kcal/mol
reaction energy: -19.9 ± 0.8 kcal/mol